Loss of ketene, calculated (electronic energies, gas phase; products apart; closed-shell steps only)

(reaction energy; kcal/mol)
CC(=O)NC1=CCCC1N | C=C=O.N=C1CCCC1N | 39.8 ± 0.7
CC(=O)C1CCC=C1S | C=C=O.SC1=CCCC1 | 29.1 ± 0.6
CC(=O)NC1=CCCC1N | C=C=O.NC1=CCCC1N | 41.8 ± 0.7
C#COC(=N)OC | C=C=O.COC#N | -9.9 ± 0.5
CC(=O)C/C=[O+]\[O-] | C=C=O.C=COO | 8.0 ± 0.3
CC(=O)C1C=CCC1 | C1=CCCC1.C=C=O | 29.2 ± 0.3